Calculated reactions, lowest barriers found (gas phase, electronic energies; reactants and products apart; closed-shell steps only; from a machine-learned potential)

reactant: C=[N+](CCC)C(C)(C)C
product: C=[N+](CCC)CC(C)C
barrier: 2.59 ± 0.03 eV
reaction energy: 0.13 ± 0.03 eV

reactant: C=[N+](CCC)C(C)(C)C
product: CCC[NH+]1CCC1(C)C
barrier: 4.28 ± 0.03 eV
reaction energy: -0.10 ± 0.03 eV

reactant: C=COC(F)/C=C\COC
product: COCC(/C=C/F)CC=O
barrier: 1.78 ± 0.03 eV
reaction energy: -0.50 ± 0.03 eV

reactant: C=COC(F)/C=C\COC
product: C=CO/C=C\C=C\OC.F
barrier: 2.54 ± 0.03 eV
reaction energy: 0.29 ± 0.03 eV

reactant: C=COC(F)/C=C\COC
product: CC=O.COCC=C=CF
barrier: 2.81 ± 0.03 eV
reaction energy: 1.14 ± 0.03 eV

reactant: C=COC(F)/C=C\COC
product: C=CO.CO/C=C/C=C\F
barrier: 3.12 ± 0.03 eV
reaction energy: 0.47 ± 0.03 eV

reactant: C=C1CN(CF)CCO1
product: C=C(C)OCC/N=C/F
barrier: 2.54 ± 0.03 eV
reaction energy: 0.16 ± 0.03 eV

reactant: C=C1CN(CF)CCO1
product: C=C(C)OCC/N=C\F
barrier: 2.69 ± 0.03 eV
reaction energy: 0.17 ± 0.03 eV

reactant: C=C1CN(CF)CCO1
product: C=CN(CF)CC(C)=O
barrier: 2.81 ± 0.03 eV
reaction energy: -0.26 ± 0.03 eV

reactant: C=C1CN(CF)CCO1
product: C=CN(CF)CC(=C)O
barrier: 3.41 ± 0.03 eV
reaction energy: 0.21 ± 0.03 eV

reactant: C=C1CN(CF)CCO1
product: C#CCN(CF)CCO
barrier: 3.65 ± 0.03 eV
reaction energy: 1.25 ± 0.03 eV

reactant: C=C1CN(CF)CCO1
product: C=C=CN(CF)CCO
barrier: 3.83 ± 0.03 eV
reaction energy: 1.06 ± 0.03 eV

reactant: COC1=CBC=NC1C
product: COC1C=[BH-]C=[N+]=C1C
barrier: 1.80 ± 0.03 eV
reaction energy: 1.55 ± 0.03 eV

reactant: COC1=CBC=NC1C
product: COC1=C[BH2-]C#[N+]C1C
barrier: 2.81 ± 0.03 eV
reaction energy: 1.28 ± 0.03 eV

reactant: COC1=CBC=NC1C
product: COC1=C[BH-]=C=[NH+]C1C
barrier: 4.02 ± 0.03 eV
reaction energy: 1.77 ± 0.03 eV

reactant: C1O[C@H]2C[C@@H]1CS2
product: SCC1C=COC1
barrier: 2.51 ± 0.03 eV
reaction energy: 0.58 ± 0.02 eV

reactant: C1O[C@H]2C[C@@H]1CS2
product: [S-]CC1CC=[O+]C1
barrier: 3.01 ± 0.09 eV
reaction energy: 2.72 ± 0.09 eV

reactant: C1O[C@H]2C[C@@H]1CS2
product: OCC1C=CSC1
barrier: 3.05 ± 0.09 eV
reaction energy: 0.22 ± 0.02 eV

reactant: C1O[C@H]2C[C@@H]1CS2
product: O=CC1C[CH-][SH+]C1
barrier: 3.17 ± 0.03 eV
reaction energy: 2.47 ± 0.02 eV

reactant: C1O[C@H]2C[C@@H]1CS2
product: CC1(CC=O)CS1
barrier: 3.69 ± 0.02 eV
reaction energy: 0.36 ± 0.02 eV

reactant: C1O[C@H]2C[C@@H]1CS2
product: S=CCC1COC1
barrier: 3.84 ± 0.02 eV
reaction energy: 1.56 ± 0.02 eV

reactant: C1O[C@H]2C[C@@H]1CS2
product: C1C[C@@H]2O[C@H]1CS2
barrier: 5.05 ± 0.02 eV
reaction energy: -0.11 ± 0.02 eV

reactant: C=COC(N)/C=C/CN
product: N/C=C/C(CN)CC=O
barrier: 1.22 ± 0.03 eV
reaction energy: -0.67 ± 0.03 eV

reactant: C=COC(N)/C=C/CN
product: N/C=C\C(CN)CC=O
barrier: 1.27 ± 0.03 eV
reaction energy: -0.72 ± 0.03 eV

reactant: C=COC(N)/C=C/CN
product: CC=O.N=C/C=C/CN
barrier: 1.47 ± 0.03 eV
reaction energy: 0.10 ± 0.03 eV

reactant: C=COC(N)/C=C/CN
product: C=CO.N=C/C=C/CN
barrier: 1.73 ± 0.03 eV
reaction energy: 0.50 ± 0.03 eV

reactant: C=COC(N)/C=C/CN
product: C[C@H]1N[C@H](/C=C/CN)O1
barrier: 3.42 ± 0.03 eV
reaction energy: 0.23 ± 0.03 eV

reactant: C=CC(S)CS.NC1=NCC1Cl
product: N[C@]1(CC[C@@H](S)CS)N=C[C@H]1Cl
barrier: 1.63 ± 0.04 eV
reaction energy: -0.75 ± 0.04 eV

reactant: C=CC(S)CS.NC1=NCC1Cl
product: C[C@H]([C@@H](S)CS)N1C[C@@H](Cl)C1=N
barrier: 1.66 ± 0.04 eV
reaction energy: -0.92 ± 0.04 eV

reactant: C=CC(S)CS.NC1=NCC1Cl
product: N[C@]1(CC[C@H](S)CS)N=C[C@@H]1Cl
barrier: 1.88 ± 0.04 eV
reaction energy: -0.74 ± 0.04 eV

reactant: C=CC1(SC)CNC1=C=O
product: C/C=C1/CNC1=C=O.C=S
barrier: 1.84 ± 0.03 eV
reaction energy: 1.08 ± 0.03 eV

reactant: C=CC1(SC)CNC1=C=O
product: CS[C@]12CN=C1C(=O)[C@H]2C
barrier: 2.31 ± 0.03 eV
reaction energy: 0.45 ± 0.03 eV

reactant: C=CC1(SC)CNC1=C=O
product: C=C[C@]1(SC)CN2C(=O)[C@@H]21
barrier: 2.65 ± 0.03 eV
reaction energy: 0.25 ± 0.03 eV